Isomers by computed energy, kcal/mol (gas phase, electronic energies; best shapes found; ±0.6 kcal/mol)

C[C@H]1C[SiH2][C@H](S)CN1 < CC(C[SiH3])/N=C/CS < CC(C[SiH3])N/C=C/S < CC(C[SiH3])NCC=S
0.0, 18.9, 22.3, 27.5

---

CC1=NCCC1(C)N < C=C1NCCC1(C)N < C=C(NCC)C(C)=N < C=CC(C)(N)C(C)=N < CC1=[NH+][CH-]CC1(C)N < C[C@@]1(N)[C@@H]2CN[C@@]21C
0.0, 7.5, 15.8, 17.3, 39.3, 40.1

---

S[C@H]1C[C@@H](S)SN1 < S[C@H]1CSN[C@H]1S < [S-][C@@H]1[NH2+]SC[C@@H]1S
0.0, 0.3, 17.3

---

NCC=C=C[SiH2]F < FC1=C([SiH3])CCN1 < NCCC1=C(F)[SiH2]1 < NCC=C=C(F)[SiH3]
0.0, 24.4, 57.9, 58.8

---

CS/N=C(\C)[SiH2]C=O < C=C1[SiH2]C(O)N1SC < CSN/C(C)=[SiH]\C=O < CSN/C(C)=[SiH]/C=O < CS/N=C(C)/[SiH]=C/O < CSN1C(C)=[SiH]C1O
0.0, 10.1, 17.0, 21.5, 21.9, 24.7

---

CCC1=C(C)SC(C)C1 < CC/C=C(/CC)C(C)=S < CCCC1(C(C)=S)CC1
0.0, 19.4, 24.4

---

CN/C=C/C(S)=C/F < C=C(S)C(F)/C=N/C < CNC(C=C=S)CF < CN[C@H]1C=C(S)[C@@H]1F < C[NH2+][C@H]1C=C([S-])[C@@H]1F
0.0, 0.5, 9.3, 11.1, 38.8

---

NC1CCCC(=O)C1 < C[C@H]1C[C@@H](N)CC1=O < CCCC1CC(=O)N1 < CCCC(N)C=C=O < CCCC([NH3+])C#C[O-]
0.0, 2.3, 8.5, 25.7, 67.3

---

C/C=C\C1=C(C(=O)F)CPC1 < C=C/C=C1/CPC/C1=C(/O)F < C#CC1=C(C(C)(O)F)CPC1 < CC=C=C1CPC/C1=C(/O)F
0.0, 21.0, 31.4, 31.8

---

NC1=C(F)CCOC1 < CC1OCC(N)=C1F < C=C/C(F)=C(/N)CO
0.0, 4.0, 8.4